Loss of water, calculated barrier and reaction energy (electronic energies, gas phase; products apart; closed-shell steps only; from a machine-learned potential)

(barrier, reaction energy; eV)
C=C(O)CC(C)C#N>>C=C=CC(C)C#N.O  3.77 ± 0.02  1.36 ± 0.02
O/C=C/C=C/C=C/Br>>C#C/C=C/C=C/Br.O  3.83 ± 0.03  1.30 ± 0.02
CCC(O)C=S>>C/C=C\C=S.O  3.26 ± 0.02  0.46 ± 0.02
NCC(O)(CO)CO>>N[C@H]1C[C@]1(O)CO.O  4.42 ± 0.09  0.92 ± 0.02
CC1OCN(O)C1(O)O>>CC1OCN(O)C1=O.O  2.02 ± 0.03  0.10 ± 0.03
CCC(O)(F)CN([SiH3])C[SiH3]>>CC/C(F)=C/N([SiH3])C[SiH3].O  3.54 ± 0.03  0.98 ± 0.03
C=C=C(C)C[C@H](F)[C@H](C)O>>C=C=C(C)C/C(F)=C\C.O  3.33 ± 0.03  0.61 ± 0.03
OCC(O)N(O)CF>>C=C(O)N(O)CF.O  3.63 ± 0.03  0.52 ± 0.02
CN(C)C/C=C(\N)O>>CN(C)CC=C=N.O  2.88 ± 0.02  1.14 ± 0.02
C#CC(C)(O)N1CC1>>C#CC(=C)N1CC1.O  3.11 ± 0.02  0.61 ± 0.02
C=C(C)C(N)/C=N/O>>C=C(C)C(N)C#N.O  2.64 ± 0.03  -1.33 ± 0.02
OC[C@H]1C[C@@H](O)CN1>>C=C1CC(O)CN1.O  3.39 ± 0.03  0.30 ± 0.02
C[SiH2]CC(N)O>>C[SiH2]CC=N.O  2.16 ± 0.02  0.51 ± 0.02
C=CN(C)CC(O)S>>C=CN(C)CC=S.O  1.81 ± 0.02  0.57 ± 0.02
ON[C@H](F)C1=C(O)C[C@H]1O>>N=C(F)C1=C(O)CC1O.O  2.87 ± 0.03  -1.53 ± 0.03